Isomers by computed energy, kcal/mol (gas phase, no zero-point energy; best shapes found; from a machine-learned potential, ±0.5 kcal/mol)

C=CC(=S)/C=C/C < C=C/C=C(\S)C=C < C=C/C=C(/S)C=C < C/C=C1\CC=C1S < CC#C/C(S)=C\C < C/C=C1\S\C1=C/C < C=CC(S)=C=CC < C=CC1=C(CC)S1 < C=CC1=C(S)C1C
0.0, 1.7, 3.0, 11.2, 13.6, 14.3, 17.0, 25.8, 31.1

---

[O-]/[NH+]=N\C1=CC=C=CC1 < [O-]/[NH+]=N/C1=CC=C=CC1 < C1=CC=C(N2NO2)CC=1
0.0, 4.1, 47.2